[R]COC(=O)OC with acetaldehyde enolate (substitution at carbon): calculated barriers for 6 substituents R (electronic energies, gas phase; relative to the pair in contact; lowest routes found)

R = ethynyl: C#CCOC(=O)OC.C=C[O-] → C#CCOC=C.COC(=O)[O-]

barrier, eV
C=C[O-].COC(=O)OCN(C)C → C=COCN(C)C.COC(=O)[O-]: 0.33 ± 0.04
C=C[O-].COC(=O)OC → C=COC.COC(=O)[O-]: 0.57 ± 0.02
C=C[O-].COC(=O)OCc1ccccc1 → C=COCc1ccccc1.COC(=O)[O-]: 2.10 ± 0.09
C=C[O-].COC(=O)OCC(F)F → C=COCC(F)F.COC(=O)[O-]: 2.14 ± 0.04
C#CCOC(=O)OC.C=C[O-] → C#CCOC=C.COC(=O)[O-]: 2.26 ± 0.02
C=C[O-].COC(=O)OCC(C)=O → C=COCC(C)=O.COC(=O)[O-]: 2.37 ± 0.02